[1,2] hydrogen shift, calculated barrier and reaction energy (gas phase, electronic energies; closed-shell steps only)

(barrier, reaction energy; kcal/mol)
C=[BH-]C#CC(N)=[OH+]>>C=BC=C=C(N)O  25.3 ± 0.5  4.4 ± 0.5
Nc1nc(=O)[nH]cc1OC(F)(F)F>>NC1=NC(=O)[NH2+][C-]=C1OC(F)(F)F  93.1 ± 0.9  65.3 ± 0.9
C[C@H]1C[C@](C)(/C=N\N)C1=S>>C[C@H]1C[C@](C)([C]NN)C1=S  82.3 ± 0.7  38.8 ± 0.7
O=C1CC=NC12CC2>>O=C1C[C]NC12CC2  81.2 ± 0.6  36.9 ± 0.6
Cl[SiH2]C1[O+]=[Si-]1>>Cl[SiH2]C1=[SiH]O1  46.9 ± 0.4  34.1 ± 0.3
CC1=NC(C#N)=CCC1=O>>CC1=[N+]=C(C#N)CC=C1[O-]  43.9 ± 0.7  35.8 ± 2.1
CC(=O)C1=NCN=C(Cl)C1F>>C/C([O-])=C1\N=C[NH+]=C(Cl)C1F  56.8 ± 0.8  7.2 ± 0.8
CCC1=CC=NCC1>>CCC1=C[CH-][NH+]=CC1  66.2 ± 0.6  24.4 ± 0.6
CCCCSC#CCN>>CCCCS[C]/C=C\N  57.6 ± 0.6  10.6 ± 0.6
CC(CO)=[N+](C)C>>CC(C=[OH+])N(C)C  44.0 ± 0.5  43.4 ± 0.5
COn1ncnn1>>CON1[N-][N+]#CN1  90.3 ± 0.5  57.6 ± 0.5
CSc1c[nH]c(=O)nc1N>>C/[S+]=C1\CN=C([O-])N=C1N  86.1 ± 0.7  73.3 ± 2.1